Isomers by computed energy, kJ/mol (gas phase, no zero-point energy; best shapes found; machine-learned potential, ±2 kJ/mol)

C[C@@H]1COC(=S)C[C@H]1C  0
C=C(C)C(C)CC(=O)S  11
C[C@@H]1CC(=S)C[C@@H]1CO  20
C=C(C)C(C)CC(O)=S  21
C[C@@H]1C=C(S)OC[C@H]1C  30
C[C@H]1[C@H](C)C[C@@]2(S)O[C@@H]12  58
C=CC(C)COC(=C)S  135

---

C=C1COC(Cl)C1  0
C=C(/C=C\Cl)CO  53
OCC1=CC(Cl)C1  79
CC1(/C=C\Cl)CO1  92
C=C1COC1CCl  98

---

CC1=CC(C)CN1N  0
CC1=[N+]([NH-])CC(C)C1  35
C/C(=N\N)[C@@H]1C[C@H]1C  43
C=C1[CH-]C(C)C[NH+]1N  234

---

FC1C=NC(=S)C1  0
C=CC(F)N=C=S  6
N#CSC/C=C\F  24
C=CC(F)SC#N  33
F[C@@H]1C[C@@H]1N=C=S  57
F/C=C\C=N/C=S  73

---

N/N=C1/CCCC1=O  0
NNC1=CCCC1=O  22
N=NC1=C(O)CCC1  45
N=NC1CCC=C1O  81
C=CC/C(C=O)=N/N  99

---

CN[C@@]1(N)C[C@@H](O)C[C@]1(O)Cl  0
CN[C@](C)(N)[C@](O)(C=O)CCl  58
CN[C@@]1(N)C[C@@H](O)[C@]1(O)CCl  74